Easiest reactions found, calculated (gas phase, no zero-point energy; relative to separate molecules; from a machine-learned potential, ±0.8 kcal/mol)

CN1N=C1CF.N=C1CC=CP1
→ CN1[C@H](CF)N1[C@H]1C=PC(=N)C1: ΔE = -34.2 kcal/mol; Ea = 18.7 kcal/mol  (addition)